Calculated start, saddle point and product (electronic energies, gas phase; from a machine-learned potential, ±0.6 kcal/mol)

CC#COC(C)PC → C/C=P/C.CC=C=O

Reactant (Å):
C -0.950 2.080 2.358
C -0.895 0.915 1.476
C -0.867 -0.044 0.749
O -0.871 -1.079 -0.050
C 0.431 -1.433 -0.610
C 1.381 -1.849 0.494
P 1.180 -0.131 -1.697
C -0.315 0.456 -2.589
H -1.980 2.293 2.642
H -0.552 2.963 1.861
H -0.377 1.915 3.268
H 0.185 -2.284 -1.243
H 1.604 -1.004 1.143
H 2.313 -2.213 0.064
H 0.935 -2.641 1.094
H 1.225 0.870 -0.701
H -0.616 -0.302 -3.310
H -0.059 1.359 -3.140
H -1.145 0.666 -1.918

Transition state (Å), 25.2 kcal/mol above it:
C -0.563 2.419 1.842
C -0.620 1.096 1.197
C -1.000 -0.089 1.078
O -1.043 -1.231 0.619
C 0.504 -1.476 -0.593
C 1.403 -2.185 0.372
P 0.974 0.084 -1.218
C -0.439 0.439 -2.345
H -1.561 2.753 2.120
H -0.150 3.158 1.157
H 0.058 2.409 2.737
H -0.118 -2.098 -1.227
H 1.829 -1.484 1.089
H 2.225 -2.658 -0.167
H 0.854 -2.952 0.912
H 0.430 0.809 0.053
H -0.457 -0.291 -3.153
H -0.317 1.428 -2.781
H -1.383 0.403 -1.803

Product (Å), at -17.1 kcal/mol:
C -1.711 1.982 2.217
C -0.875 1.041 1.392
C -1.358 -0.057 0.858
O -1.798 -1.028 0.386
C 1.264 -1.352 -0.948
C 2.231 -2.160 -0.139
P 1.551 0.224 -1.410
C 0.022 0.662 -2.345
H -2.736 1.628 2.295
H -1.732 2.976 1.772
H -1.312 2.073 3.226
H 0.338 -1.849 -1.225
H 3.128 -1.591 0.101
H 2.525 -3.059 -0.680
H 1.770 -2.486 0.795
H 0.174 1.223 1.206
H -0.700 -0.152 -2.357
H 0.287 0.925 -3.368
H -0.439 1.537 -1.886

Bond lengths, start to saddle to product (Å; atoms in order): O4–C5 1.46, 1.98, 3.36; P7–H16 1.41, 1.56, 3.12; C2–H16 3.04, 1.58, 1.08